Lowest calculated barriers found (gas phase, no zero-point energy; products apart; ±0.6 kcal/mol)

{
 "reactant": "CN(C)NC(=S)NN",
 "reactions_kcal_mol": [
  {
   "product": "CN(C)/N=C(/S)NN",
   "barrier": 37,
   "reaction_energy": 15,
   "type": "[1,3] hydrogen shift"
  },
  {
   "product": "CN(C)[NH2+]/C([S-])=N/N",
   "barrier": 48,
   "reaction_energy": 25,
   "type": "[1,3] hydrogen shift"
  },
  {
   "product": "CN(C)/N=C(\\[S-])[NH2+]N",
   "barrier": 48,
   "reaction_energy": 27,
   "type": "[1,3] hydrogen shift"
  },
  {
   "product": "C=NC.N=C(S)NN",
   "barrier": 54,
   "reaction_energy": 11
  }
 ]
}